Calculated reactions and barriers (gas phase, electronic energies; reactants and products apart; closed-shell steps only; from a machine-learned potential)

S=C1COC([OH:1])=[C:2]=N1 → S=C1COC(=[O:1])[CH:2]=N1 ([1,3] hydrogen shift): broken O1–H3; formed C2–H3; ΔE -249 ± 2 kJ/mol; barrier 57 ± 3 kJ/mol

OC1=C=[N:1][C:2](=S)[CH2:3][O:4]1 → OC(C#[N:1])=[O:4].S=[C:2]=[CH2:3] (retro-[4+2] cycloaddition): broken N1–C2, C3–O4; ΔE -173 ± 2 kJ/mol; barrier 64 ± 9 kJ/mol

C1OC([OH:1])=[C:2]=N[C:3]1=[S:4] → C1OC(=[O:1])[C:2]2=N[C:3]12[SH:4] (rearrangement): broken O1–H5; formed C2–C3, S4–H5; ΔE -56 ± 2 kJ/mol; barrier 126 ± 2 kJ/mol

O[C:1]1=[C:2]=N[C:3](=[S:4])CO1 → O[C@:1]12OC[C@@:3]3(N=[C:2]13)[S:4]2 (rearrangement): formed C1–S4, C2–C3; ΔE 149 ± 2 kJ/mol; barrier 188 ± 2 kJ/mol


C/N=C\[C:1](F)=[O:2].C1SC(=[CH2:3])[NH:4]1 → C/N=C\[C:1](F)([OH:2])[CH2:3]C1=[N:4]CS1 (addition): broken N4–H5; formed C1–C3, O2–H5; ΔE -66 ± 3 kJ/mol; barrier 51 ± 3 kJ/mol

C/N=C\[C:1](F)=[O:2].C=C1SC[NH:3]1 → C=C1SC[N:3]1[C:1](F)(/C=N\C)[OH:2] (addition): broken N3–H4; formed C1–N3, O2–H4; ΔE -34 ± 3 kJ/mol; barrier 144 ± 3 kJ/mol

C1N[C:4](=[CH2:3])S1.O=C(F)/[CH:2]=N\[CH3:1] → O=C(F)[C@H:2](N=[CH2:1])[CH2:3][C@H:4]1NCS1 (addition): broken C1–H5; formed C2–C3, H5–C4; ΔE -91 ± 3 kJ/mol; barrier 144 ± 3 kJ/mol


BN/C(=C/[NH2:1])[CH:2](SC)[O:3][SiH3] → BN/C(C=[NH:1])=[CH:2]/SC.[SiH3][OH:3] (fragmentation): broken N1–H4, C2–O3; formed O3–H4; ΔE 36 ± 3 kJ/mol; barrier 173 ± 3 kJ/mol

B[NH:1]/C(=C/N)C(O[SiH3:2])SC → B[N:1]1/C(=C/N)C(SC)O[SiH2:2]1.[H:3][H:4] (loss of hydrogen): broken N1–H3, Si2–H4; formed N1–Si2, H3–H4; ΔE 0 ± 3 kJ/mol; barrier 237 ± 3 kJ/mol

CSC(O[SiH3])/[C:2](N[BH2:1])=[CH:3]\N → CS[C@H](O[SiH3])[C@@H:2]1N[BH:1][C@H:3]1N (rearrangement): broken B1–H4; formed B1–C3, C2–H4; ΔE 26 ± 3 kJ/mol; barrier 288 ± 3 kJ/mol


CC/[CH:4]=C(\Br)[O:3]/[CH:2]=[CH:1]/C → CC[CH2:4]C(Br)=[O:3].C[C:1]#[CH:2] (fragmentation): broken C1–H5, C2–O3; formed C4–H5; ΔE 27 ± 3 kJ/mol; barrier 216 ± 3 kJ/mol


C[C@H](N)[C@@H:1]([Br:2])[CH2:3]CBO → CC(N)/[CH:1]=[CH:3]/CBO.[BrH:2] (loss of hydrogen bromide): broken C1–Br2, C3–H4; formed Br2–H4; ΔE 91 ± 3 kJ/mol; barrier 205 ± 3 kJ/mol

C[C@H]([NH2:1])[C@@H:2](Br)CCBO → CC([NH3+:1])[C-:2](Br)CCBO ([1,3] hydrogen shift): broken C2–H3; formed N1–H3; ΔE 230 ± 3 kJ/mol; barrier 275 ± 3 kJ/mol

OBCC[C@H](Br)[C@H:2]([CH3:1])[NH2:3] → OBCCC(Br)[CH:2]=[CH2:1].[NH3:3] (loss of ammonia): broken C1–H4, C2–N3; formed N3–H4; ΔE 74 ± 3 kJ/mol; barrier 297 ± 3 kJ/mol


C=C[CH:1]1C(CC)=C(Cl)[O:4][CH2:3][CH2:2]1 → C=C/[CH:1]=C(/CC)C(Cl)=[O:4].[CH2:2]=[CH2:3] (retro-[4+2] cycloaddition): broken C1–C2, C3–O4; ΔE 74 ± 3 kJ/mol; barrier 210 ± 3 kJ/mol

C=CC1[CH2:1][CH2:2][O:3]C(Cl)=[C:4]1CC → C=CC([CH:1]=[CH2:2])[CH:4](CC)C(Cl)=[O:3] (rearrangement): broken C1–H5, C2–O3; formed C4–H5; ΔE -15 ± 3 kJ/mol; barrier 271 ± 3 kJ/mol

C[CH2:3]C1=C(Cl)OCCC1[CH:2]=[CH2:1] → C[C@H:3]1C2=C(Cl)OCC[C@H]2[CH2:2][CH2:1]1 (rearrangement): broken C3–H4; formed C1–C3, C2–H4; ΔE -67 ± 3 kJ/mol; barrier 305 ± 9 kJ/mol

CCC1=[C:4](Cl)OCC[CH:3]1[CH:2]=[CH2:1] → CCC1=[CH:3]CCO[CH:4]1Cl.[CH:1]#[CH:2] (loss of acetylene): broken C1–H5, C2–C3; formed C4–H5; ΔE 157 ± 3 kJ/mol; barrier 333 ± 3 kJ/mol

ClC1=C(C[CH3:3])C([CH:2]=[CH2:1])CCO1 → ClC1=C2C[CH2:3][CH2:1][CH2:2]C2CCO1 (rearrangement): broken C3–H4; formed C1–C3, C2–H4; ΔE -89 ± 3 kJ/mol; barrier 461 ± 4 kJ/mol

C=CC1C[CH2:1][O:2][C:3](Cl)=C1CC → C=CC(C[CH:1]=[O:2])/C(CC)=[CH:3]/Cl (rearrangement): broken C1–H4, O2–C3; formed C3–H4; ΔE 31 ± 3 kJ/mol; barrier 462 ± 3 kJ/mol


CC[N:1]1NC[C:2]1(C)[OH:3] → CC[NH:1]NC[C:2](C)=[O:3] (rearrangement): broken N1–C2, O3–H4; formed N1–H4; ΔE -40 ± 2 kJ/mol; barrier 341 ± 2 kJ/mol

CCN1N[CH2:1][C:2]1(C)[OH:3] → CCN(N[CH3:1])[C:2](C)=[O:3] (rearrangement): broken C1–C2, O3–H4; formed C1–H4; ΔE -94 ± 2 kJ/mol; barrier 348 ± 2 kJ/mol


CC1C[NH:1]C(=[NH:2])S1 → CC1C[N:1]=C([NH2:2])S1 ([1,3] hydrogen shift): broken N1–H3; formed N2–H3; ΔE -12 ± 2 kJ/mol; barrier 204 ± 2 kJ/mol

C1NC(=[NH:3])[S:4][CH:2]1[CH3:1] → C(NC([NH2:3])=[S:4])[CH:2]=[CH2:1] (rearrangement): broken C1–H5, C2–S4; formed N3–H5; ΔE 38 ± 2 kJ/mol; barrier 270 ± 2 kJ/mol

CC1CN[C:1](=[NH:2])[S:3]1 → CC(CN[C:1]#[N:2])[SH:3] (rearrangement): broken C1–S3, N2–H4; formed S3–H4; ΔE 63 ± 2 kJ/mol; barrier 273 ± 2 kJ/mol

CC1C[NH:1][C:2](=N)[S:3]1 → CC(C[N:1]=[C:2]=N)[SH:3] (rearrangement): broken N1–H4, C2–S3; formed S3–H4; ΔE 83 ± 2 kJ/mol; barrier 277 ± 2 kJ/mol

C[CH:1]1[CH2:2]NC(=N)[S:3]1 → C/[CH:1]=[CH:2]\NC(=N)[SH:3] (rearrangement): broken C1–S3, C2–H4; formed S3–H4; ΔE 76 ± 2 kJ/mol; barrier 339 ± 9 kJ/mol